Calculated relative energies of isomers, kJ/mol (gas phase, no zero-point energy; best shapes found; ±1.2 kJ/mol)

C=CC(=O)C(=C)C  0
C=C(C)C1=CCO1  101
CC(C)=C1C=CO1  111
CC1=C2OCC2C1  265

CC=C=C(S)NC  0
CNC#CC(C)S  27
CN[C][C@H]1S[C@@H]1C  63